Calculated start, saddle point and product (electronic energies, gas phase; from a machine-learned potential, ±3 kJ/mol)

CC(=O)SC(O)(Cl)N(C)P → CC(O)=S.CN(P)C(=O)Cl

Reactant (Å):
C 0.008 2.836 1.902
C -0.524 1.536 1.370
O -1.608 1.092 1.699
S 0.569 0.738 0.243
C -0.339 -0.894 -0.068
O -1.661 -0.695 -0.238
Cl -0.049 -1.914 1.426
N 0.214 -1.523 -1.201
C 1.602 -1.969 -1.098
P -0.356 -1.153 -2.784
H -0.796 3.567 1.911
H 0.337 2.668 2.928
H 0.848 3.200 1.318
H -1.964 -0.154 0.519
H 1.685 -2.771 -0.370
H 1.906 -2.340 -2.073
H 2.280 -1.163 -0.808
H -0.544 0.250 -2.686
H -1.723 -1.433 -2.613

Transition state (Å), 36 kJ/mol above it:
C -0.016 2.909 1.947
C -0.377 1.667 1.194
O -1.540 1.212 1.359
S 0.801 0.930 0.213
C -0.376 -1.039 -0.094
O -1.584 -0.638 -0.134
Cl 0.126 -1.841 1.430
N 0.173 -1.606 -1.205
C 1.552 -2.087 -1.137
P -0.502 -1.294 -2.772
H -0.841 3.616 1.899
H 0.134 2.631 2.991
H 0.899 3.351 1.566
H -1.687 0.215 0.638
H 1.615 -2.993 -0.542
H 1.887 -2.294 -2.148
H 2.199 -1.327 -0.695
H -0.739 0.096 -2.650
H -1.838 -1.632 -2.484

Product (Å), at -52 kJ/mol:
C -0.059 3.357 1.786
C -0.205 2.082 1.022
O -1.355 1.492 1.299
S 0.920 1.495 -0.017
C -0.541 -1.538 -0.028
O -1.581 -0.926 -0.011
Cl 0.179 -2.072 1.491
N 0.154 -1.879 -1.129
C 1.447 -2.565 -1.058
P -0.399 -1.311 -2.685
H -0.912 4.001 1.579
H -0.068 3.132 2.852
H 0.864 3.860 1.523
H -1.439 0.650 0.808
H 1.347 -3.520 -0.550
H 1.782 -2.735 -2.076
H 2.179 -1.953 -0.537
H -0.679 0.022 -2.318
H -1.744 -1.716 -2.572

Bond lengths, start to saddle to product (Å; atoms in order): S4–C5 1.89, 2.31, 3.37; O6–H14 0.98, 1.15, 1.78; O3–H14 1.75, 1.24, 0.98


CC1(NO)N=CC=C(N)O1 → C/C(=N/C=C\C(N)=O)NO (ring opening)

Reactant (Å):
C 1.089 1.914 -0.766
C 0.784 0.628 -0.044
N 0.928 0.770 1.381
O -0.018 1.684 1.912
N 1.661 -0.434 -0.443
C 1.162 -1.619 -0.363
C -0.209 -1.921 -0.060
C -1.078 -0.884 -0.154
N -2.440 -0.950 -0.044
O -0.650 0.362 -0.375
H 2.128 2.163 -0.580
H 0.450 2.714 -0.403
H 0.935 1.771 -1.833
H 0.766 -0.130 1.825
H -0.877 1.406 1.568
H 1.834 -2.442 -0.587
H -0.553 -2.932 0.076
H -2.855 -1.839 -0.256
H -2.928 -0.158 -0.429

Transition state (Å), 18 kJ/mol above it:
C 1.137 1.912 -0.766
C 0.998 0.657 0.030
N 1.012 0.794 1.406
O 0.098 1.735 1.908
N 1.666 -0.445 -0.407
C 1.095 -1.618 -0.303
C -0.263 -1.873 -0.063
C -1.177 -0.824 -0.152
N -2.522 -1.055 -0.129
O -0.826 0.408 -0.269
H 2.173 2.238 -0.682
H 0.483 2.689 -0.388
H 0.912 1.699 -1.805
H 0.890 -0.095 1.879
H -0.734 1.509 1.466
H 1.746 -2.468 -0.487
H -0.619 -2.890 -0.021
H -2.841 -1.978 -0.358
H -3.099 -0.293 -0.436

Product (Å), at -36 kJ/mol:
C 1.653 1.999 -0.833
C 1.340 0.709 -0.154
N 1.187 0.759 1.222
O 0.463 1.879 1.674
N 1.303 -0.384 -0.818
C 0.798 -1.558 -0.304
C -0.483 -1.814 0.048
C -1.577 -0.826 0.068
N -2.819 -1.365 -0.064
O -1.436 0.385 0.221
H 2.381 2.569 -0.260
H 0.746 2.597 -0.904
H 2.022 1.789 -1.831
H 0.763 -0.080 1.594
H -0.424 1.725 1.311
H 1.488 -2.393 -0.320
H -0.744 -2.840 0.267
H -2.938 -2.313 -0.364
H -3.595 -0.733 -0.133

Changing bonds at start, saddle and product (Å; atoms numbered as listed): C2–O10 1.50, 1.86, 2.82